Computed reactions, easiest found (gas phase, no zero-point energy; reactants and products apart; closed-shell steps only; from a machine-learned potential)

product, barrier, reaction energy (kcal/mol)

From C/C(O)=C/C(C)(C)C#CN=O
CC(=O)C1/C(=C/N=O)C1(C)C	37.4 ± 0.8	-19.6 ± 0.8
C=C(O)C1/C(=C/N=O)C1(C)C	48.1 ± 0.8	-8.4 ± 0.8
C/C(O)=C/C(C)(C)C(=O)C#N	65.3 ± 0.8	-88.2 ± 0.8

---

From C/C=C/Oc1ccccc1.NN
CC(COc1ccccc1)NN	59.0 ± 0.9	-21.2 ± 0.8

---

From C[C@H](C=O)[C@H](C)N[SiH3]
C[C@@H]1CO[SiH2]N[C@H]1C	39.7 ± 0.6	-40.5 ± 0.6

---

From C1=CCC=C1.C=C/C=C\COC
COC[C@H]1C=CC[C@H]2CC=C[C@H]21	24.9 ± 0.5	-37.3 ± 0.5

---

From COC(C)(O)OO
COC(C)=O.OO	37.3 ± 0.3	2.0 ± 0.3
CC(=O)OO.CO	38.1 ± 0.3	1.8 ± 0.3
C.COC(=O)OO	82.4 ± 0.3	-2.9 ± 0.3

---

From CC/C(C)=C/c1ccccc1
C=C(/C=C1/C=CC=CC1)CC	52.7 ± 0.6	31.6 ± 0.4

---

From CC(=O)C/C=C\C=C\C1CO1
CC(=O)C/C=C\C/C=C\C=O	51.2 ± 2.0	-18.5 ± 0.4
C=CC=C=CC1CO1.CC=O	74.6 ± 0.5	41.6 ± 0.4

---

From C=C(C)CCO.Cl
CC(C)(Cl)CCO	32.5 ± 0.5	-19.7 ± 0.5
CC(CCl)CCO	41.9 ± 0.5	-15.1 ± 0.5

---

From C=C/C=C/B(O)O.S
C=C/C=C/B(O)S.O	33.5 ± 0.6	11.8 ± 0.6
C/C=C\C(S)B(O)O	34.7 ± 0.6	-16.9 ± 0.6
CC(S)/C=C/B(O)O	42.2 ± 2.1	-18.7 ± 0.6
C=CC(S)CB(O)O	46.0 ± 2.1	-14.6 ± 0.6
OB(O)C/C=C/CS	51.3 ± 0.6	-16.9 ± 0.6
OB(O)/C=C/CCS	54.0 ± 0.6	-16.6 ± 0.6

---

From C=C/C=C/COC.O=COO
COC/C=C/C1CO1.O=CO	19.3 ± 0.4	-46.2 ± 0.5
COC[C@H]1C=CC[C@H](OO)O1	32.8 ± 0.4	-14.2 ± 0.5
C=C=C[C@H](COC)[C@H](O)OO	52.6 ± 0.4	7.8 ± 0.4

---

From C/C=C/c1cccs1.FB(F)F
C[C@H](F)/C=C1/SC=C[C@H]1B(F)F	43.7 ± 0.9	38.1 ± 0.8
C[C@H](F)/C=C1\SC=C[C@@H]1B(F)F	73.3 ± 0.9	40.0 ± 0.8

---

From C/C=C\c1cccs1.c1cc[nH]c1
C[C@H]1[C@@H](c2cccs2)[C@H]2C=C[C@@H]1N2	30.0 ± 0.9	-1.2 ± 0.9
C[C@H]1C=C2SC=C[C@@H]2[C@H]2C=CN[C@H]21	37.8 ± 1.0	1.7 ± 0.9
C/C=C\[C@]12C=C[C@H](S1)[C@@H]1NC=C[C@@H]12	40.4 ± 0.9	17.1 ± 0.9
C[C@H]1C=C2SC=C[C@@H]2[C@@H]2NC=C[C@@H]21	41.5 ± 0.9	0.1 ± 0.9
C[C@H](Cc1cccs1)[C@H]1C=CN=C1	51.7 ± 0.9	-5.0 ± 0.9